Computed activation energies (electronic energies, gas phase; relative to separate molecules; machine-learned potential, ±0.5 kcal/mol)

From CS.C[Si](C)(C)CC(=O)Cl
- CSC(=O)C[Si](C)(C)C.Cl: barrier 19.7 kcal/mol
- CSC(O)(Cl)C[Si](C)(C)C: barrier 41.0 kcal/mol
From CS.O=C(Cl)CS
- CSC(=O)CS.Cl: barrier 24.4 kcal/mol
- CSC(O)(Cl)CS: barrier 35.3 kcal/mol
- Cl.O=C(CS)CS: barrier 53.8 kcal/mol
- CCl.O=C(S)CS: barrier 72.2 kcal/mol
- OC(Cl)(CS)CS: barrier 81.3 kcal/mol